Lowest calculated barriers found (electronic energies, gas phase; reactants and products apart; ±0.6 kcal/mol)

# C1ON[SiH2]1.SC1N2ON12
* O=NC(S)N1CON[SiH2]1, activation energy 24.2 kcal/mol; ΔE = -107.5 kcal/mol
* S/C=N/ON1NOC[SiH2]1, activation energy 34.3 kcal/mol; ΔE = -58.7 kcal/mol

---

# CCC(C=O)/N=C(/F)SC
* CCC1=NC(F)(SC)OC1, activation energy 51.9 kcal/mol; ΔE = -10.2 kcal/mol
* C.CC/C(C=O)=N/C(F)=S, activation energy 66.7 kcal/mol; ΔE = 13.7 kcal/mol  (loss of methane)

---

# C=C(N)/N=C(/C)CCN
* CC(=C\CN)/N=C(\C)N, activation energy 35.3 kcal/mol; ΔE = -6.4 kcal/mol  ([1,5] hydrogen shift)
* C=C([NH3+])[N-]/C(C)=C\CN, activation energy 49.2 kcal/mol; ΔE = 34.3 kcal/mol  ([1,5] hydrogen shift)
* C=C(C)NC(=C)N.C=N, activation energy 52.5 kcal/mol; ΔE = 25.5 kcal/mol
* C=C/C(C)=N\C(=C)N.N, activation energy 61.1 kcal/mol; ΔE = 12.2 kcal/mol  (loss of ammonia)
* [CH-]=C([NH3+])/N=C(/C)CCN, activation energy 73.2 kcal/mol; ΔE = 65.2 kcal/mol  ([1,3] hydrogen shift)